Reactions found by calculation (electronic energies, gas phase; products apart)

N[C@H:1]1[CH2:2][C@@:3]12C[P:4]2F → N[CH:1]1[C:3](=[CH2:2])C[P:4]1F (rearrangement): broken C1–C2, C3–P4; formed C1–P4; barrier 155 ± 9 kJ/mol   energy change -75 ± 2 kJ/mol

N[C@H:1]1C[C@@:2]12[CH2:3][P:4]2F → N[CH:1]1C[C:2](=[CH2:3])[P:4]1F (rearrangement): broken C1–C2, C3–P4; formed C1–P4; barrier 159 ± 9 kJ/mol   energy change -62 ± 2 kJ/mol

N[C@H]1[CH2:1][C@@:2]12[CH2:3][P:4]2F → NC1[CH2:1][P:4](F)[C:2]1=[CH2:3] (rearrangement): broken C1–C2, C3–P4; formed C1–P4; barrier 176 ± 2 kJ/mol   energy change -70 ± 2 kJ/mol

F[P:5]1[C@:3]2(C[C@@H:2]2[NH2:1])[CH2:4]1 → F/[P:5]=[C:3](\C[CH:2]=[NH:1])[CH3:4] (rearrangement): broken N1–H6, C2–C3, C4–P5; formed C4–H6; barrier 252 ± 2 kJ/mol   energy change -86 ± 2 kJ/mol

FP1C[C@]12[C@@H]([NH2:1])[CH2:2]2 → FP1C[C@]12[C@@H]([NH3+:1])[CH-:2]2 ([1,3] hydrogen shift): broken C2–H3; formed N1–H3; barrier 283 ± 2 kJ/mol   energy change 272 ± 2 kJ/mol

N[C@H]1C[C@@]12[CH2:1][P:2]2[F:3] → N[C@H]1C[C@@]12[CH:1]=[P:2]2.[FH:3] (loss of hydrogen fluoride): broken C1–H4, P2–F3; formed F3–H4; barrier 307 ± 2 kJ/mol   energy change 207 ± 2 kJ/mol